Calculated reactions, lowest barriers found (electronic energies, gas phase; relative to separate molecules; ±0.6 kcal/mol)

reaction, barrier, reaction energy (kcal/mol)
C/C=C\C1CC1.CNC >> CCC(C1CC1)N(C)C  53.7  -18.6